Easiest reactions found, calculated (electronic energies, gas phase; products in contact; from a machine-learned potential)

**C=C([O-])Cc1cccs1**

| product | barrier (kJ/mol) | reaction energy (kJ/mol) |
|---|---|---|
| [CH2-]/C(O)=C\c1cccs1 | 168 ± 3 | 57 ± 3 |
| C=C1C/C(=C\C=C/[S-])O1 | 219 ± 3 | 126 ± 3 |
| C=C=C/C=C\[S-].C=C=O | 242 ± 3 | 213 ± 3 |
| [CH-]=C(O)Cc1cccs1 | 261 ± 3 | 177 ± 3 |
| C=C1CC2=C[CH-]C(O1)S2 | 294 ± 3 | 236 ± 3 |
| C=C(O)Cc1c[c-]cs1 | 331 ± 3 | 142 ± 3 |


**NC/C=C(\[O-])Cc1ccncc1**

| product | barrier (kJ/mol) | reaction energy (kJ/mol) |
|---|---|---|
| NC/C=C(\O)C=C1C=C[N-]C=C1 | 167 ± 4 | 49 ± 4 |
| [CH-]=C(Cc1ccncc1)OCN | 406 ± 4 | 203 ± 4 |
| NC/[C-]=C(\O)Cc1ccncc1 | 435 ± 4 | 182 ± 4 |


**NC(=O)C/C([O-])=C/C1CO1**

| product | barrier (kJ/mol) | reaction energy (kJ/mol) |
|---|---|---|
| NC(=O)C/C(O)=C/C=C/[O-] | 109 ± 3 | -51 ± 3 |
| NC(=O)CC1=CC([O-])CO1 | 136 ± 3 | 2 ± 3 |
| N/C([O-])=C\C(O)=C\C1CO1 | 200 ± 3 | 75 ± 3 |
| NC(=O)C/C([O-])=C/CC=O | 203 ± 9 | -104 ± 3 |
| [CH2-]O/C=C\C(=O)CC(N)=O | 209 ± 9 | 150 ± 3 |


**[O-]/C(=C\C1CC1)Cc1ccccc1**

| product | barrier (kJ/mol) | reaction energy (kJ/mol) |
|---|---|---|
| O/C(=C\[C-]1CC1)Cc1ccccc1 | 168 ± 2 | 164 ± 2 |
| O/C(=C\C1CC1)[CH-]c1ccccc1 | 173 ± 2 | 68 ± 2 |
| [CH2-]C1C=C(Cc2ccccc2)OC1 | 223 ± 2 | 169 ± 2 |
| C1=C(Cc2ccccc2)OCC[CH-]1 | 285 ± 2 | 96 ± 9 |


**C/C([O-])=C\CO**

| product | barrier (kJ/mol) | reaction energy (kJ/mol) |
|---|---|---|
| [CH2-]/C(O)=C\CO | 205 ± 1 | 115 ± 1 |
| C/C(O)=[C-]\CO | 248 ± 1 | 156 ± 1 |


**COC/C=C(\[O-])CB(O)O**

| product | barrier (kJ/mol) | reaction energy (kJ/mol) |
|---|---|---|
| COC/C=C1/C[B-](O)(O)O1 | 71 ± 3 | 44 ± 3 |
| C=CC(O)CB([O-])O.C=O | 188 ± 3 | 88 ± 3 |
| COC/C=C(\O)C=[B-](O)O | 218 ± 3 | 103 ± 3 |
| [O-]CC/C=C(\O)CB(O)O | 330 ± 3 | 107 ± 3 |
| CO/C(=C\C[O-])CB(O)O | 353 ± 3 | 169 ± 3 |


**C/C([O-])=C\OC(F)(F)F**

| product | barrier (kJ/mol) | reaction energy (kJ/mol) |
|---|---|---|
| CC=C=O.[O-]C(F)(F)F | 201 ± 9 | -82 ± 3 |


**CC/C=C(/C)[O-]**

| product | barrier (kJ/mol) | reaction energy (kJ/mol) |
|---|---|---|
| [CH2-]/C(O)=C/CC | 208 ± 1 | 134 ± 1 |
| C.CCC#C[O-] | 288 ± 1 | 94 ± 1 |
| CC/[C-]=C(/C)O | 417 ± 1 | 173 ± 1 |


**C=C([O-])Cc1ccc(C#N)cc1**

| product | barrier (kJ/mol) | reaction energy (kJ/mol) |
|---|---|---|
| C=C([CH2-])Oc1ccc(C#N)cc1 | 212 ± 4 | 148 ± 4 |
| [CH-]=C(O)Cc1ccc(C#N)cc1 | 265 ± 4 | 180 ± 4 |
| C=C(O)Cc1c[c-]c(C#N)cc1 | 312 ± 4 | 142 ± 4 |


**Cc1ccc(C/C([O-])=C\F)cc1**

| product | barrier (kJ/mol) | reaction energy (kJ/mol) |
|---|---|---|
| Cc1ccc([CH-]/C(O)=C\F)cc1 | 171 ± 4 | 69 ± 4 |
| [CH2-]/C(=C\F)Oc1ccc(C)cc1 | 252 ± 4 | 157 ± 4 |
| Cc1[c-]cc(C/C(O)=C\F)cc1 | 335 ± 4 | 171 ± 4 |
| C=C1C=CC(C)=CC1O/[C-]=C/F | 343 ± 4 | 321 ± 4 |


**[O-]/C(=C\Cl)CCCO**

| product | barrier (kJ/mol) | reaction energy (kJ/mol) |
|---|---|---|
| O=C(CCl)CCC[O-] | 83 ± 2 | 73 ± 2 |
| OCC[CH-]/C(O)=C/Cl | 232 ± 2 | 151 ± 2 |
| C/C(=C/Cl)OCC[O-] | 392 ± 2 | 176 ± 2 |
| OCCC/C(O)=[C-]/Cl | 393 ± 3 | 147 ± 3 |


**C=C([O-])CC(C)=O**

| product | barrier (kJ/mol) | reaction energy (kJ/mol) |
|---|---|---|
| C=C([O-])CC(=C)O | 58 ± 1 | 6 ± 1 |
| CC1([O-])CC(=O)C1 | 99 ± 1 | 89 ± 1 |
| C=C(O)/C=C(\C)[O-] | 149 ± 1 | 34 ± 1 |
| C=C([CH2-])OC(C)=O | 172 ± 2 | 106 ± 1 |
| CC(=O)/C=C(\C)[O-] | 211 ± 1 | -73 ± 1 |
| [CH-]=C(O)CC(C)=O | 263 ± 1 | 178 ± 1 |
| C=C1[CH-]C(C)(O)O1 | 264 ± 1 | 180 ± 1 |